Loss of methylamine: 8 computed examples (gas phase, electronic energies; products apart; closed-shell steps only)

barrier, reaction energy in kcal/mol
CNC(C[SiH3])SC>>CN.CS/C=C/[SiH3]  63.0 ± 0.5  19.4 ± 0.5
CNNCC(C)C>>CC(C)C=N.CN  67.0 ± 2.1  -8.9 ± 0.5
CNC(C)(C)C(C)CN>>C=C(C)C(C)CN.CN  68.2 ± 0.6  16.3 ± 0.6
CNC(C)N(C)C(=O)CN>>C=CN(C)C(=O)CN.CN  70.2 ± 0.7  17.6 ± 0.7
C#CC1(CN)CCC=N1>>C#CC1=NC=CC1.CN  70.3 ± 2.1  22.0 ± 0.6
CNC(C)OCCl>>C=COCCl.CN  71.6 ± 0.5  26.1 ± 0.5
COCC(C)N(C)CN>>C=NC(C)COC.CN  78.8 ± 2.1  14.6 ± 0.6
CNC(C)N(C)C(=O)CN>>CN.CNC(C)N1CC1=O  103.3 ± 2.2  50.1 ± 0.7